Easiest reactions found, calculated (gas phase, no zero-point energy; reactants and products apart; closed-shell steps only; machine-learned potential)

reaction, barrier, reaction energy (kcal/mol)
CN[C@@H](O)[C@@]1(SN)CN1 >> CN.NSC1(C=O)CN1  44.4 ± 0.6  18.5 ± 0.6
CN[C@@H](O)[C@@]1(SN)CN1 >> C/N=C/C1(SN)CN1.O  49.2 ± 0.6  12.8 ± 0.6
CN[C@@H](O)[C@@]1(SN)CN1 >> C/N=C\C1(SN)CN1.O  52.4 ± 0.6  18.5 ± 0.6
CC(=N)C(=O)C1=CNO1 >> CC(=N)C(=O)C(=O)C=N  23.9 ± 0.6  -52.4 ± 0.6
CC(=N)C(=O)C1=CNO1 >> CC(=N)/C(O)=C1\C=NO1  64.6 ± 0.6  -3.4 ± 0.6
COC(Cl)BC1=C(O)CC1 >> C=C(O)C(=C)BC(Cl)OC  40.9 ± 0.7  6.5 ± 0.7
COC(Cl)BC1=C(O)CC1 >> C[O+](BC1=C([O-])CC1)CCl  65.6 ± 0.7  13.9 ± 0.7
COC(Cl)BC1=C(O)CC1 >> CO[C@@H](Cl)B[C@H]1CCC1=O  67.6 ± 0.7  1.9 ± 0.7
COC(Cl)BC1=C(O)CC1 >> CCC(BC(Cl)OC)=C=O  73.9 ± 0.7  -19.0 ± 0.7
COP(=O)(O)OCC=O >> COP1(=O)OCC(O)O1  25.5 ± 0.6  1.1 ± 0.6
COP(=O)(O)OCC=O >> COP1(O)(O)OC=CO1  45.3 ± 0.7  18.3 ± 0.6
COP(=O)(O)OCC=O >> CO[PH]1(O)OCC(=O)O1  69.5 ± 0.6  19.3 ± 0.6
COP(=O)(O)OCC=O >> C=C=O.COP(=O)(O)O  71.0 ± 0.7  11.8 ± 0.6
COP(=O)(O)OCC=O >> COP(=O)(O)O/C=C/O  74.9 ± 0.6  13.7 ± 0.6
C=C1NCC(Br)(N=S)N1O >> O/N=C1\CSN=C(Br)CN1  17.6 ± 2.1  -30.0 ± 2.1
C=C1NCC(Br)(N=S)N1O >> C=NC(=C)N(O)/C(Br)=N\S  32.1 ± 2.1  2.4 ± 2.1
C=C1NCC(Br)(N=S)N1O >> C=C(N=O)NC/C(Br)=N/S  34.1 ± 2.1  -2.9 ± 2.1
C=C1NCC(Br)(N=S)N1O >> C=C1[N-]C(Br)(/N=[S+]\O)CN1  35.2 ± 2.1  -20.9 ± 2.1
C=C1NCC(Br)(N=S)N1O >> CC1=NCC(Br)(N=S)N1O  63.2 ± 2.1  -13.4 ± 2.1
CC[C@@]1(CO)C[C@H](C)O1 >> C=CC.CCC(=O)CO  59.4 ± 0.4  6.7 ± 0.4
CC[C@@]1(CO)C[C@H](C)O1 >> C/C=C(/CO)CC(C)O  68.2 ± 0.4  -1.9 ± 0.4
C=CSC1CO1.N/C(O)=C\CS >> N=C(O)[C@@H](CS)CCS[C@H]1CO1  26.6 ± 0.8  -33.1 ± 0.8
C=CSC1CO1.N/C(O)=C\CS >> C[C@@H](S[C@@H]1CO1)[C@@H](CS)C(=N)O  27.8 ± 0.9  -34.0 ± 0.8
CO[C@@]1(O)CC[C@@](C)(N)C1 >> CC1(N)CCC(=O)C1.CO  45.8 ± 0.7  9.8 ± 0.7
O=C=C1C=CC1 >> C=CC=C=C=O  37.0 ± 0.4  0.0 ± 0.2
O=C=C1C=CC1 >> O=C1[C@H]2C=C[C@@H]12  70.0 ± 0.2  21.3 ± 0.3
O=C=C1C=CC1 >> O=CC1=CC=C1  71.3 ± 0.3  27.7 ± 0.2
C=C=C(C)OC1=NC1(C)C >> C=C(C(C)=O)C(C)(C)C#N  24.5 ± 0.7  -69.9 ± 0.7
C=C=C(C)OC1=NC1(C)C >> CC#CCN1C(=O)C1(C)C  31.1 ± 0.7  -15.4 ± 0.7
C=C=C(C)OC1=NC1(C)C >> C=C=C(C)OC#[N+][C-](C)C  41.4 ± 0.7  10.7 ± 0.7
C=C=C(C)OC1=NC1(C)C >> C=C=C(C)OC(=N)C(=C)C  50.5 ± 2.2  -27.1 ± 0.7
C=C=C(C)OC1=NC1(C)C >> C=C=C=C.CC1(C)NC1=O  53.5 ± 0.7  14.3 ± 0.7
CC(=O)N1S[C@@H]2O[C@@]21C >> CC(=O)/N=[S+]/C=C(\C)[O-]  27.6 ± 0.7  -11.0 ± 0.6
CC(=O)N1S[C@@H]2O[C@@]21C >> CC(=O)/N=C(\C)OC=S  37.7 ± 0.6  -30.1 ± 0.6
CC1(S)C=C([SiH3])C=CO1 >> CC1=CC([SiH3])=CC(S)O1  33.2 ± 0.6  -1.9 ± 0.6
CC1(S)C=C([SiH3])C=CO1 >> CC(=S)/C=C(/[SiH3])CC=O  36.5 ± 0.6  8.3 ± 0.6
CC1(S)C=C([SiH3])C=CO1 >> CC(=S)/C=C([SiH3])\C=C/O  44.2 ± 0.6  12.6 ± 0.7
CC1(S)C=C([SiH3])C=CO1 >> CC1C=C([SiH3])C=C(S)O1  67.0 ± 0.6  0.9 ± 0.6